Easiest reactions found, calculated (gas phase, no zero-point energy; relative to the pair in contact; machine-learned potential, ±0.9 kcal/mol)

C=[N+]([O-])[O-].O=C1C=CC(=O)C(O)=C1
  C=[N+]([O-])OC1C=C([O-])C(O)=CC1=O   activation energy 2.1 kcal/mol; reaction energy -2.5 kcal/mol